Isomers by computed energy, kcal/mol (electronic energies, gas phase; best shapes found; ±0.8 kcal/mol)

isomer,energy
CC1=N[C@](C)(Br)S[C@@H](C#N)C1,0.0
C=C1C[C@H](C#N)S[C@@](C)(Br)N1,3.4
C=C(Br)SC(C#N)CC(C)=N,20.3
C=C1C[C@H]2S[C@@](C)(Br)N1C2=N,21.4